Addition: 15 computed examples (gas phase, no zero-point energy; relative to separate molecules; closed-shell steps only; ±4 kJ/mol)

(reaction energy; kJ/mol)
C=C(N)CO.FCCN=S → NC(CO)CS/N=C/CF: -158
OC1=CCN1.S=C1CC=CS1 → OC1(Sc2cccs2)CCN1: -169
C=NBC(=C)N.C[SiH2]CC=S → C=NBC(=N)CSCC[SiH2]C: -77
Nc1on(F)osc1N.O=C(F)CF → N=C1SON(F)O[C@]1(N)[C@](O)(F)CF: -32
C/C=C1\NC1F.N#C[C@H]1C[C@H]1N1OO1 → C[C@@H](C(=N)[C@H]1C[C@H]1N1OO1)C1=N[C@@H]1F: -71
C#CC(C)N=C.CC(C)=N[SiH3] → C=NC(C)=C=CC(C)(C)N[SiH3]: -104
CCC1=CC1=N.CSC1=CCN1 → CC[C@H]1C(=N)[C@@H]1[C@]1(SC)C=CN1: -131
Cc1occc1F.S=C1C=C(Br)N1 → CC1=C(F)[C@H]([C@@H]2C(=S)N=C2Br)CO1: -66
C=N/N=C/NC.CC(=N)SN → C=NNC(NC)NSC(C)=N: -7
CC(=O)CNN.[SiH3]C1=CCO1 → C=C(CNN)OC1([SiH3])CCO1: -23
C=C(CC)SO.CC(Br)C=C=N → CC[C@](C)(NC#C[C@@H](C)Br)SO: -31
Fc1cc[nH]c1.N=CCC1C=C1 → N=CC[C@H]1C[C@@H]1n1ccc(F)c1: -205
CNOC(C)O.CO/C=C(/C)S → CNO[C@H](C)O[C@](C)(S)COC: -38
CC(C)C(F)P.N=C1NOCS1 → CC(C)[C@H](F)PN[C@H]1NOCS1: -80
C=C1OSC1=C.NCC#CCS → C=C1SOC1CSCC#CCN: -93